Hydrogen transfer between molecules, calculated (gas phase, no zero-point energy; relative to separate molecules; products in contact; machine-learned potential)

barrier, reaction energy in kcal/mol
- C=CNN=C.S=C1CC12CO2 → C=CN=[N+]=C.[S-][C@@H]1C[C@]12CO2: 34.1 ± 2.1, 19.5 ± 2.1
- C=C(P)/N=N/Cl.CC1=NSOC1 → C/C(P)=N\[N-]Cl.Cc1co[s+]n1: 31.5 ± 0.8, 17.9 ± 2.2
- C=C(P)/N=N/Cl.CC1=NSOC1 → C=C(P)[N-]NCl.C=C1CO[S+]=N1: 43.6 ± 2.2, 40.0 ± 2.2
- CCC1NC1=S.N=COC=C=O → CC[C@@H]1N[C@@H]1[S-].N=C[O+]=C=C=O: 51.1 ± 2.2, 47.0 ± 2.2
- CCC(C)N=S.NNC1CNS1 → CCC(C)N[S-].N=[NH+]C1CNS1: 31.8 ± 2.2, 4.2 ± 2.2
- FC#CN1OO1.O/C=C/NS → FC=C=[N+]1OO1.O/C=C/N[S-]: 17.8 ± 0.9, 7.2 ± 2.2
- N=NC1(N)CN1.OC/N=C(/O)P → NC1(N=[NH2+])CN1.OC/N=C(/O)[PH-]: 22.4 ± 0.9, 15.7 ± 0.9
- CNc1noon(C)p1C.OCN=S → C=P1=[N+](C)OON=C1NC.OCN[S-]: 34.4 ± 2.2, 22.9 ± 2.2
- CCC(C)N=S.NNC1CNS1 → CCC(C)N[S-].NNC1CN=[S+]1: 12.0 ± 2.2, 0.6 ± 2.2